Easiest calculated reactions found for N#C/C=C/c1cccs1, by partner (gas phase, electronic energies; relative to separate molecules; closed-shell steps only; from a machine-learned potential, ±0.9 kcal/mol)

- formic acid → N#CC/C=C1/SC=CC1OC=O (barrier 44.9 kcal/mol, reaction energy 10.0 kcal/mol)
- 1,3-butadiene → N#C[C@H]1CC=CC[C@@H]1c1cccs1 (barrier 21.1 kcal/mol, reaction energy -39.6 kcal/mol)
- cyclopentadiene → N#C/C=C/[C@]12C=C[C@H](S1)[C@@H]1C=CC[C@@H]12 (barrier 30.7 kcal/mol, reaction energy -3.7 kcal/mol)
- hydroxylamine → N#CCC(NO)c1cccs1 (barrier 40.9 kcal/mol, reaction energy -17.5 kcal/mol)
- pyrrole → N#C[C@H]1C=C2SC=C[C@H]2[C@H]2C=CN[C@H]21 (barrier 33.1 kcal/mol, reaction energy 2.8 kcal/mol)
- hydrogen sulfide → N#CC/C=C1/SC=CC1S (barrier 39.0 kcal/mol, reaction energy 4.3 kcal/mol)
- ozone → N#C[C@H]1OOO[C@@H]1c1cccs1 (barrier 5.8 kcal/mol, reaction energy -44.8 kcal/mol)